Computed reactions and their energies (gas phase, electronic energies; relative to separate molecules; products apart, ions in contact; ±0.7 kcal/mol)

{"reactant": "CN(N)C(O)(Cl)NCCl", "reactions_kcal_mol": [{"product": "CN(N)/C(O)=[NH+]/CCl.[Cl-]", "reaction_energy": -8.4, "type": "dissociation"}, {"product": "C=NC(O)(Cl)N(C)N.Cl", "reaction_energy": 11.3, "type": "loss of hydrogen chloride"}, {"product": "CN(N)C(=O)Cl.NCCl", "reaction_energy": -5.9}, {"product": "CN(N)/C(Cl)=N/CCl.O", "reaction_energy": 7.5, "type": "loss of water"}]}
{"reactant": "CC(C)(C)C=C=O.[CH2-][S+](C)C", "reactions_kcal_mol": [{"product": "C[S+](C)C/C([O-])=C\\C(C)(C)C", "reaction_energy": -22.1, "type": "addition"}, {"product": "CCC(C)(C)C=C=O.CSC", "reaction_energy": -52.2}]}